Isomers by computed energy, kcal/mol (gas phase, electronic energies; best shapes found; ±0.5 kcal/mol)

isomer,energy
C/C(CN)=C(/O)C=N,0
C/C(=C/C=N/O)CN,31
C/C(=C/C=[NH+]\[O-])CN,40
CC(=C=CNO)CN,61

---

isomer,energy
CCN1C=NNC1,0
CCN1[C]NNC1,24
CCN1C=[NH+][N-]C1,28
CC[NH+]1C=N[N-]C1,42